Calculated reaction path (electronic energies, gas phase; ±0.03 eV)

CC/C(CN)=C(\C)CN → C=C(CC)/C(C)=C\N.N (loss of ammonia)

Start (Å)
C -1.622 -2.234 0.400
C -0.212 -1.885 -0.082
C -0.017 -0.394 -0.210
C -0.800 0.195 -1.370
N 0.048 1.026 -2.234
C 0.764 0.328 0.616
C 1.633 -0.289 1.682
C 0.923 1.843 0.614
N -0.182 2.705 0.231
H -1.802 -1.810 1.388
H -2.382 -1.841 -0.274
H -1.755 -3.314 0.461
H -0.050 -2.348 -1.060
H 0.509 -2.329 0.597
H -1.629 0.811 -1.018
H -1.248 -0.639 -1.920
H 0.904 0.528 -2.444
H -0.416 1.199 -3.117
H 2.603 0.212 1.690
H 1.812 -1.350 1.552
H 1.197 -0.134 2.672
H 1.213 2.120 1.631
H 1.780 2.100 -0.014
H -1.019 2.449 0.735
H -0.357 2.583 -0.758

Saddle point (Å), 2.41 eV above the start
C -1.695 -2.190 0.890
C -0.400 -1.837 0.155
C -0.225 -0.359 -0.092
C -0.742 0.171 -1.334
N 0.532 0.763 -2.164
C 0.666 0.456 0.664
C 1.682 -0.214 1.561
C 0.742 1.835 0.598
N -0.355 2.676 0.235
H -1.729 -1.683 1.856
H -2.562 -1.857 0.318
H -1.789 -3.265 1.059
H -0.388 -2.385 -0.795
H 0.438 -2.232 0.731
H -1.371 1.066 -1.349
H -1.179 -0.591 -1.977
H 1.110 -0.002 -2.488
H 0.327 1.414 -2.919
H 2.410 0.517 1.913
H 2.214 -1.019 1.053
H 1.200 -0.646 2.439
H 1.533 2.339 1.139
H 1.032 1.248 -1.384
H -1.238 2.194 0.329
H -0.315 3.131 -0.670

Product (Å), -0.06 eV from the start
C -1.600 -1.598 1.846
C -0.809 -1.966 0.594
C -0.441 -0.757 -0.226
C -0.876 -0.621 -1.487
N 1.549 1.537 -2.725
C 0.423 0.255 0.431
C 1.676 -0.243 1.099
C 0.091 1.556 0.507
N -1.093 2.146 0.080
H -1.033 -0.918 2.482
H -2.531 -1.098 1.576
H -1.844 -2.486 2.428
H -1.385 -2.652 -0.027
H 0.102 -2.494 0.885
H -0.600 0.227 -2.101
H -1.508 -1.378 -1.933
H 1.842 0.644 -3.101
H 2.314 2.181 -2.879
H 2.261 0.588 1.491
H 2.302 -0.800 0.399
H 1.454 -0.912 1.932
H 0.756 2.234 1.030
H 1.461 1.411 -1.723
H -1.622 1.585 -0.568
H -0.990 3.091 -0.248

Bond lengths, start to saddle to product (Å; atoms in order): C4–N5 1.47, 1.63, 3.47; C8–H23 1.09, 2.09, 2.62; N5–H23 3.01, 1.05, 1.01